Lowest calculated barriers found (gas phase, no zero-point energy; products apart; closed-shell steps only; machine-learned potential)

**CC1=NCCC1O**

| product | barrier (kJ/mol) | reaction energy (kJ/mol) | kind |
|---|---|---|---|
| CC1=NCC=C1.O | 284 ± 2 | 28 ± 2 | loss of water |
| C[C@@]12NCC[C@@H]1O2 | 288 ± 2 | 55 ± 2 |  |
| CC1=CCC=N1.O | 301 ± 2 | 39 ± 2 | loss of water |
| C=C1NCCC1O | 301 ± 2 | 27 ± 2 | [1,3] hydrogen shift |
| C[C@@H]1N2CC[C@@]12O | 332 ± 9 | 150 ± 2 |  |
| CC/N=C(/C)C=O | 365 ± 2 | 57 ± 2 |  |
| C/C=N/CCC=O | 375 ± 2 | 44 ± 2 |  |